Lowest calculated barriers found (electronic energies, gas phase; reactants and products apart; closed-shell steps only; machine-learned potential)

Reactions of CC1=NC[C@](C)(C#N)[C@]1(N)F
1. CC1=NCC(C)(C#N)C1=N.F; barrier 43.1 ± 0.8 kcal/mol; reaction energy 11.1 ± 0.8 kcal/mol
2. CC1=C(N)C(C)(C#N)C=N1.F; barrier 49.9 ± 0.8 kcal/mol; reaction energy 16.1 ± 0.8 kcal/mol
3. CC1=C(F)C(C)(C#N)C=N1.N; barrier 69.2 ± 0.8 kcal/mol; reaction energy 28.4 ± 0.8 kcal/mol
4. CC(=C=N)C/N=C(/C)C(=N)F; barrier 74.2 ± 0.8 kcal/mol; reaction energy 43.3 ± 0.8 kcal/mol
Reactions of FC1=C(/N=C(\Cl)Br)NO1
1. N=C(/N=C(\Cl)Br)C(=O)F; barrier 15.6 ± 2.1 kcal/mol; reaction energy -74.6 ± 0.6 kcal/mol
Reactions of N=CC1CON=C1F
1. C#N.FC1=CCON1; barrier 50.2 ± 0.6 kcal/mol; reaction energy 24.5 ± 0.6 kcal/mol
2. [NH-]/C=C1/C[OH+]N=C1F; barrier 68.3 ± 0.6 kcal/mol; reaction energy 52.1 ± 0.6 kcal/mol
3. C/C(C=N)=C(/F)N=O; barrier 78.8 ± 0.6 kcal/mol; reaction energy 15.9 ± 2.1 kcal/mol
4. C=C(C=N)C(F)N=O; barrier 90.0 ± 0.6 kcal/mol; reaction energy 20.2 ± 0.6 kcal/mol
5. F[C@]12N=C[C@H]1CON2; barrier 90.0 ± 0.6 kcal/mol; reaction energy 13.9 ± 0.6 kcal/mol
6. C#N.FC1=NOCC1; barrier 97.5 ± 0.7 kcal/mol; reaction energy 7.3 ± 0.6 kcal/mol
Reactions of C=CO[C@H](C)[C@@](C)(F)COC
1. C=CC(C)(F)COC.CC=O; barrier 53.6 ± 0.8 kcal/mol; reaction energy 9.0 ± 0.8 kcal/mol
2. C=COC(C)/C(C)=C/OC.F; barrier 62.5 ± 0.8 kcal/mol; reaction energy 13.1 ± 0.8 kcal/mol
3. C=COC(C)C(=C)COC.F; barrier 64.0 ± 0.8 kcal/mol; reaction energy 18.4 ± 0.8 kcal/mol
4. C=CC(C)(F)COC.C=CO; barrier 72.8 ± 0.8 kcal/mol; reaction energy 18.3 ± 0.8 kcal/mol
5. CO[C@@H]1[C@H](C)O[C@H](C)[C@@]1(C)F; barrier 87.8 ± 0.9 kcal/mol; reaction energy -18.8 ± 0.8 kcal/mol
Reactions of C=NCN(N)S.O=C1[BH2-][OH+]C1
1. NN(S)CNCOC1=C[OH+][BH2-]1; barrier 29.2 ± 0.8 kcal/mol; reaction energy -8.6 ± 0.8 kcal/mol
2. NN(S)/C=N/COC1[BH2-][OH+]C1; barrier 37.0 ± 0.8 kcal/mol; reaction energy -13.4 ± 0.8 kcal/mol
Reactions of C=C/C=C/C(N)(F)NC[SiH3]
1. C=C/C=C/C(=N)NC[SiH3].F; barrier 27.9 ± 0.7 kcal/mol; reaction energy 6.6 ± 0.7 kcal/mol
2. N[C@](F)(NC[SiH3])[C@@H]1C=CC1; barrier 47.6 ± 0.7 kcal/mol; reaction energy 11.1 ± 0.7 kcal/mol
3. C=CC[C@H]1[SiH2]CN[C@@]1(N)F; barrier 58.8 ± 0.7 kcal/mol; reaction energy -19.1 ± 0.7 kcal/mol
Reactions of CC(C(=C=S)C(O)=S)N(C)O
1. CC(C(=C=S)C(=O)S)N(C)O; barrier 31.6 ± 0.8 kcal/mol; reaction energy 0.1 ± 0.8 kcal/mol
2. CC(C#C[S-])[NH+](C)O.O=C=S; barrier 33.2 ± 0.8 kcal/mol; reaction energy 26.8 ± 0.8 kcal/mol
3. CC1C(C(O)=S)=C(S)ON1C; barrier 34.6 ± 0.8 kcal/mol; reaction energy -15.8 ± 0.8 kcal/mol
4. C/C=C(\C=S)C(O)=S.C=NO; barrier 62.7 ± 0.8 kcal/mol; reaction energy 15.5 ± 0.8 kcal/mol
5. C/N=C(\C)C(=C=S)C(O)=S.O; barrier 65.0 ± 0.8 kcal/mol; reaction energy -22.0 ± 0.8 kcal/mol
6. C/C=C(\C=S)C(O)=S.CN=O; barrier 65.3 ± 0.8 kcal/mol; reaction energy 28.4 ± 0.8 kcal/mol
7. C=NC(C)C(=C=S)C(O)=S.O; barrier 65.5 ± 0.8 kcal/mol; reaction energy -17.6 ± 0.8 kcal/mol
Reactions of C=C([SiH2]O)C(S)OCN
1. C=C(C=S)[SiH2]O.NCO; barrier 38.5 ± 0.6 kcal/mol; reaction energy 15.0 ± 0.6 kcal/mol
2. C=C=CS.NCO[SiH2]O; barrier 40.0 ± 0.6 kcal/mol; reaction energy 2.1 ± 0.6 kcal/mol
3. C/C(=C/S)[SiH2]O.NC=O; barrier 49.6 ± 0.6 kcal/mol; reaction energy -11.1 ± 0.6 kcal/mol
4. C=C([SiH2]O)C(O)S.C=N; barrier 50.3 ± 0.7 kcal/mol; reaction energy 17.3 ± 0.6 kcal/mol